Isomers by computed energy, kJ/mol (electronic energies, gas phase; best shapes found; machine-learned potential, ±3 kJ/mol)

CC(=O)OC(Cl)Cl < COC(=O)C(Cl)Cl < COC(Cl)C(=O)Cl < COC(O)=C(Cl)Cl < CO[C@@]1(Cl)O[C@H]1Cl
0, 27, 66, 128, 169

CC1=C(Cl)CCSC1C < C/C=C(\C)C1(Cl)CCS1 < C=C/C(C)=C(/Cl)CCS
0, 73, 76

[NH-]/[NH+]=N\[C@H](F)[C@@H](O)CS < [NH-]/[NH+]=N/[C@H](F)[C@@H](O)CS < O[C@@H](CS)[C@@H](F)N1NN1
0, 1, 101

CCSC(C)OC(N)=O < CC(O)SCCC(N)=O < CCSC(C)OC(=N)O
0, 24, 87

OC1C=CC([SiH3])=C1 < C=C1[C@@H]([SiH3])[C@@H]1C=O < C#CC([SiH3])CC=O < C=C1[C@@H](C=O)[C@H]1[SiH3] < C#CC([SiH3])/C=C/O
0, 87, 92, 95, 123

CC1=CC(F)SC(S)=C1C < CC1=C(C)[C@@]2(S)S[C@@]2(F)C1 < C[C@H]1[C@]2(C)C=C(F)S[C@]12S < CC(/C=C/F)=C(\C)C(=S)S < CC1=CC(F)[SH+]C([S-])=C1C
0, 21, 72, 76, 163

COC=C=C1CCB(O)CO1 < C/C(C=O)=C1/CC2[OH+][BH-]2CO1 < CO/C=C/C12CC3[BH-](CO1)[O+]32 < COC=C=C1CC2[OH+][BH-]2CO1
0, 63, 153, 222

C[BH-]1CC[O+]=C1C < CBC1(C)CCO1 < C[BH2-]CC1=[O+]CC1 < C[BH2-]C1C[O+]=C1C
0, 50, 134, 144

CC1(C)C(=O)OCC1F < C[C@@H]1COC(=O)[C@@]1(C)F < C=C(C)C(C)(F)C(=O)O < C[C@H](C=O)[C@](C)(F)C=O < C=CCO/C(O)=C(/C)F
0, 5, 33, 92, 216

CC(=O)CC(=O)B=O < O=C1C=C(O)BOC1 < O=C1BOCC(O)=C1 < O=C1BOCC(=O)C1 < O=C1BOC=C(O)C1
0, 21, 52, 55, 91